Easiest reactions found, calculated (gas phase, electronic energies; products apart; closed-shell steps only; from a machine-learned potential)

C=C(C)[C@@]1(N=N)P[C@]1(C)F
  CC(C)=C1PC1(C)F.N#N   Ea = 15.5 ± 0.7 kcal/mol, ΔE -50.4 ± 0.7 kcal/mol  (loss of nitrogen)
  C=C(C)/C(P)=C(\C)F.N#N   Ea = 32.7 ± 0.7 kcal/mol, ΔE -57.0 ± 0.7 kcal/mol  (loss of nitrogen)
COC([SiH3])(CO)ON
  COC(=O)CO.N[SiH3]   Ea = 40.0 ± 0.6 kcal/mol, ΔE -67.5 ± 0.6 kcal/mol
  C=C(OC)ON.O[SiH3]   Ea = 44.6 ± 0.6 kcal/mol, ΔE -14.2 ± 0.6 kcal/mol
  COC(=[SiH2])CO.NO   Ea = 64.1 ± 0.6 kcal/mol, ΔE 39.9 ± 0.6 kcal/mol
O[C@@H]1C(=S)[C@H]2N[C@@H]12
  O/C=C/NC=C=S   Ea = 19.4 ± 0.5 kcal/mol, ΔE -2.6 ± 0.5 kcal/mol
  OC1C=[NH+]C=C1[S-]   Ea = 25.9 ± 2.1 kcal/mol, ΔE -19.7 ± 0.5 kcal/mol  (ring opening)
  O=C[C@@H]1N[C@@H]1[C]S   Ea = 41.7 ± 0.5 kcal/mol, ΔE 29.7 ± 0.5 kcal/mol
  O/C=C(/S)C1C=N1   Ea = 47.4 ± 0.5 kcal/mol, ΔE 0.7 ± 0.5 kcal/mol
C=NC1CCC=C1C
  C#N.CC1=CCCC1   Ea = 46.3 ± 0.6 kcal/mol, ΔE 3.1 ± 0.6 kcal/mol  (loss of hydrogen cyanide)
  C=C=CCC/C=N/C   Ea = 61.7 ± 0.6 kcal/mol, ΔE 29.9 ± 0.6 kcal/mol
  C=[NH+][C-]1CCC=C1C   Ea = 71.9 ± 0.6 kcal/mol, ΔE 21.9 ± 0.6 kcal/mol  ([1,2] hydrogen shift)
  C[C@@]12[C@H]3CC[C@@H]1N2C3   Ea = 82.9 ± 2.2 kcal/mol, ΔE 18.4 ± 0.6 kcal/mol